Easiest reactions found, calculated (gas phase, electronic energies; reactants and products apart)

reaction, barrier, reaction energy (kcal/mol)
C[C@@H]1CN[C@H]1S.N=CNC#CO >> C[C@@H]1CN[C@H]1S[C@@H]([C]O)NC=N  32.3 ± 2.2  -10.3 ± 0.8
C=CCBC.CC/N=C(/N)S >> CBCCCN(CC)C(N)=S  27.6 ± 0.8  -33.0 ± 0.8
C=CCBC.CC/N=C(/N)S >> CBCCCC(N)(S)/N=C\C  45.4 ± 0.8  -8.8 ± 0.8
C=CCBC.CC/N=C(/N)S >> C=CCBC.CC/N=C(/[NH3+])[S-]  48.6 ± 0.8  +14.7 ± 0.8
C=CCBC.CC/N=C(/N)S >> CBCC(C)N/C(S)=N/CC  60.4 ± 0.8  -21.0 ± 0.8
C=CC1=C(C)OC=C(CS)O1 >> C=C1OC=C(CS)O/C1=C/C  41.6 ± 0.8  +2.5 ± 0.8
C=CC1=C(C)OC=C(CS)O1 >> C#CCS.C=CC(=O)C(C)=O  72.2 ± 0.8  +26.4 ± 0.8
C=CC1=C(C)OC=C(CS)O1 >> CC1=C2CCSCC(=CO1)O2  73.2 ± 0.8  -0.9 ± 0.8
C=CC1=C(C)OC=C(CS)O1 >> C=C1OC=C(CS)OC12CC2  75.4 ± 2.1  +10.4 ± 0.8